Reactions found by calculation (gas phase, electronic energies; relative to separate molecules; products apart, ions in contact; closed-shell steps only; machine-learned potential)

reactant: OC[CH:3]([CH:2]=C=[NH:1])[OH:4]
product: C([NH2:1])#[CH:2].OC[CH:3]=[O:4]
bonds: broken C2–C3, O4–H5; formed N1–H5
barrier: 47.6 ± 0.5 kcal/mol
reaction energy: 29.1 ± 0.5 kcal/mol

reactant: OC(C=[C:2]=[NH:1])C[OH:3]
product: OC1C=[C:2]([NH2:1])[O:3]C1
bonds: broken O3–H4; formed N1–H4, C2–O3
barrier: 48.9 ± 0.5 kcal/mol
reaction energy: -21.4 ± 0.5 kcal/mol

reactant: N=[C:1]=C[CH:2](O)[CH2:3][OH:4]
product: N=[CH:1]/C=[CH:2]/O.[CH2:3]=[O:4]
bonds: broken C2–C3, O4–H5; formed C1–H5
barrier: 54.6 ± 0.5 kcal/mol
reaction energy: 9.6 ± 0.5 kcal/mol

reactant: N=[C:1]=[CH:2]C(O)C[OH:3]
product: N=[C:1]1[CH2:2]C(O)C[O:3]1
bonds: broken O3–H4; formed C1–O3, C2–H4
barrier: 57.2 ± 0.5 kcal/mol
reaction energy: -28.0 ± 0.5 kcal/mol

reactant: N=C=[CH:1][CH:2](CO)[OH:3]
product: N=C=[CH2:1].OC[CH:2]=[O:3]
bonds: broken C1–C2, O3–H4; formed C1–H4
barrier: 62.5 ± 0.5 kcal/mol
reaction energy: 15.0 ± 0.5 kcal/mol

* * *

reactant: Br[C@@H]1OC=N[C@:2]1(C#[CH:1])[S:3][CH3:4]
product: BrC1OC=N[C:2]1=C=[CH2:1].[S:3]=[CH2:4]
bonds: broken C2–S3, C4–H5; formed C1–H5
barrier: 44.2 ± 0.7 kcal/mol
reaction energy: 19.6 ± 0.7 kcal/mol

reactant: C#C[C@:1]1([S:2]C)N=CO[C@H]1Br
product: C#C[C:1]1=NC=[O+]C1Br.C[S-:2]
bonds: broken C1–S2
barrier: 49.3 ± 2.3 kcal/mol
reaction energy: 47.0 ± 2.1 kcal/mol

reactant: C#C[C@:1]1([S:2][CH3:3])N=[CH:4]O[C@H]1Br
product: C#C[C:1]1=N[CH2:4]OC1Br.[S:2]=[CH2:3]
bonds: broken C1–S2, C3–H5; formed C4–H5
barrier: 50.9 ± 0.7 kcal/mol
reaction energy: 25.4 ± 0.7 kcal/mol

reactant: C#C[C@]1(SC)N=[CH:1][O:2][C@H]1Br
product: C#C[C@@]([N+]#[C-:1])(SC)[C@H](Br)[OH:2]
bonds: broken C1–O2, C1–H3; formed O2–H3
barrier: 65.0 ± 0.7 kcal/mol
reaction energy: 21.4 ± 0.7 kcal/mol

reactant: C#[C:1][C@:2]1(SC)N=CO[C@H:3]1Br
product: C#[CH:1].CS[c:2]1nco[c:3]1Br
bonds: broken C1–C2, C3–H4; formed C1–H4
barrier: 81.8 ± 0.7 kcal/mol
reaction energy: 12.8 ± 0.7 kcal/mol

reactant: C#C[C@]1(S[CH3:1])N=[CH:2][O:3][C@H]1Br
product: C#C[C@@]1([C@H](Br)[OH:3])N=[CH:2][CH2:1]S1
bonds: broken C1–H4, C2–O3; formed C1–C2, O3–H4
barrier: 85.2 ± 0.7 kcal/mol
reaction energy: -6.8 ± 0.7 kcal/mol

* * *

reactant: C[C@@H]1C(=N)[C@@H:1]1N(C)[NH2:2]
product: CC1C([NH-])=[C:1]1N(C)[NH3+:2]
bonds: broken C1–H3; formed N2–H3
barrier: 64.4 ± 0.6 kcal/mol
reaction energy: 60.7 ± 0.7 kcal/mol

reactant: C[C@@H]1C(=[NH:1])[C@@H:2]1N(C)[NH2:3]
product: CC1C([NH2:1])=[C:2]1N(C)[NH2:3]
bonds: broken C2–H4, N3–H5; formed N1–H5, N3–H4
barrier: 65.7 ± 0.6 kcal/mol
reaction energy: 12.0 ± 0.6 kcal/mol

reactant: C[C@@H]1C(=N)[C@@H]1[N:1]([CH3:2])[NH2:3]
product: C[C@@H]1C(=N)[C@@H]1[N:1]=[CH2:2].[NH3:3]
bonds: broken N1–N3, C2–H4; formed N3–H4
barrier: 75.9 ± 0.6 kcal/mol
reaction energy: -8.5 ± 0.6 kcal/mol

reactant: CN(N)[C@@H]1[C@H:1](C)[C:2]1=[NH:3]
product: CN(N)C([CH2:1]C)[C:2]#[N:3]
bonds: broken C1–C2, N3–H4; formed C1–H4
barrier: 78.2 ± 0.6 kcal/mol
reaction energy: -39.3 ± 0.6 kcal/mol

* * *

reactant: C[C@@H]1[C@H]2N1[C:4]2=[CH2:3].NC(F)C1=[CH:1][NH:2]1
product: C[C@@H]1[C@H]2N1[C@@:4]2([C@H:1]1C([C@@H](N)F)=[N:2]1)[CH3:3]
bonds: broken N2–H5; formed C1–C4, H5–C3
barrier: 14.8 ± 0.9 kcal/mol
reaction energy: -60.9 ± 0.8 kcal/mol